Loss of ketene, calculated (electronic energies, gas phase; products apart; closed-shell steps only; ±0.6 kcal/mol)

barrier, reaction energy in kcal/mol
C=C(O)C(N)C(C)C | C=C=O.CC(C)CN | 93.1 | 20.3
C=C(O)C/C(C)=C(/S)BO | C=C(C)C(S)BO.C=C=O | 44.5 | 23.8
C=COC(C)(C)C#CC | C=C=O.CC=C=C(C)C | 47.3 | 6.1
CC(S)(CO)OCC=O | C=C=O.CC(O)(S)CO | 90.5 | 9.0
COC1(C(C)=O)C=NO1 | C=C=O.COC1=CNO1 | 66.5 | 40.9
C#COC1=CP(C)C1C | C=C=O.CC1=P2(C)C=C12 | 58.0 | 34.1
C=C1OCC(=C=O)S1 | C=C1SC1=O.C=C=O | 37.0 | 23.0